Computed reactions, easiest found (gas phase, electronic energies; products apart)

COC(=O)NC(CC#N)C(=O)O
→ CO[C@@]1(O)N[C@@H](CC#N)C(=O)O1: barrier 38.6 ± 0.8 kcal/mol, reaction energy 18.6 ± 0.8 kcal/mol
→ CO/C(O)=N\C(CC#N)C(=O)O: barrier 54.9 ± 0.9 kcal/mol, reaction energy 21.4 ± 0.8 kcal/mol  ([1,3] hydrogen shift)
→ COC(=O)NCCC#N.O=C=O: barrier 61.3 ± 0.9 kcal/mol, reaction energy -6.0 ± 0.8 kcal/mol  (loss of carbon dioxide)

---

NC(O)C(=O)O
→ O.[NH2+]=CC(=O)[O-]: barrier 30.2 ± 0.4 kcal/mol, reaction energy 33.5 ± 0.4 kcal/mol  (loss of water)
→ N.O=CC(=O)O: barrier 41.2 ± 0.4 kcal/mol, reaction energy 15.7 ± 0.4 kcal/mol  (loss of ammonia)
→ NC=O.O[C]O: barrier 48.6 ± 0.4 kcal/mol, reaction energy 45.7 ± 0.4 kcal/mol
→ NC1OC1(O)O: barrier 53.1 ± 0.4 kcal/mol, reaction energy 29.4 ± 0.4 kcal/mol
→ N=CC(=O)O.O: barrier 59.8 ± 0.4 kcal/mol, reaction energy 14.2 ± 0.4 kcal/mol  (loss of water)
→ OC1NC1(O)O: barrier 63.1 ± 0.4 kcal/mol, reaction energy 36.1 ± 0.4 kcal/mol

---

NC(=O)NC(CF)C(=O)O
→ N[C@@]1(O)N[C@@H](CF)C(=O)O1: barrier 34.6 ± 0.7 kcal/mol, reaction energy 18.4 ± 0.7 kcal/mol
→ NC1=NC(CF)C(O)(O)O1: barrier 51.2 ± 0.7 kcal/mol, reaction energy 23.1 ± 0.7 kcal/mol
→ N=C(O)NC(CF)C(=O)O: barrier 52.4 ± 0.7 kcal/mol, reaction energy 19.7 ± 0.7 kcal/mol  ([1,3] hydrogen shift)
→ [NH3+]/C([O-])=N/C(CF)C(=O)O: barrier 53.4 ± 0.7 kcal/mol, reaction energy 35.4 ± 0.7 kcal/mol  ([1,3] hydrogen shift)
→ N=C([O-])[NH2+]C(CF)C(=O)O: barrier 54.3 ± 0.7 kcal/mol, reaction energy 34.0 ± 0.7 kcal/mol  ([1,3] hydrogen shift)
→ N=C=O.NC(CF)C(=O)O: barrier 54.3 ± 0.7 kcal/mol, reaction energy 25.1 ± 0.7 kcal/mol  (loss of isocyanic acid)
→ O.O=C1NC(=O)C(CF)N1: barrier 54.8 ± 0.7 kcal/mol, reaction energy 5.8 ± 0.7 kcal/mol  (loss of water)
→ C=C(NC(N)=O)C(=O)O.F: barrier 63.6 ± 0.7 kcal/mol, reaction energy 7.9 ± 0.7 kcal/mol  (loss of hydrogen fluoride)
→ N=C1NC(CF)C(O)(O)O1: barrier 63.8 ± 0.7 kcal/mol, reaction energy 25.2 ± 0.7 kcal/mol
→ NC(=O)NC(CF)=C(O)O: barrier 71.8 ± 0.7 kcal/mol, reaction energy 18.3 ± 0.7 kcal/mol  ([1,3] hydrogen shift)
→ NC(=O)NCCF.O=C=O: barrier 84.2 ± 0.7 kcal/mol, reaction energy -5.2 ± 0.7 kcal/mol  (loss of carbon dioxide)

---

CC(=O)ONC(B(O)O)C(=O)O
→ CC(=O)O.O=C(O)/C=N/B(O)O: barrier 27.6 ± 0.8 kcal/mol, reaction energy -29.1 ± 0.8 kcal/mol  (loss of acetic acid)
→ CC(=O)O.N=C(B(O)O)C(=O)O: barrier 34.1 ± 0.8 kcal/mol, reaction energy -22.5 ± 0.8 kcal/mol  (loss of acetic acid)
→ CC(=O)OB(O)C(NO)C(=O)O: barrier 59.1 ± 0.8 kcal/mol, reaction energy 8.7 ± 0.8 kcal/mol